Calculated reactions (gas phase, no zero-point energy; closed-shell steps only; machine-learned potential)

Start: O=CC/C=C/c1ccc(F)cc1
- Fc1ccc(C2C=CCO2)cc1: activation energy 69.2 ± 2.2 kcal/mol


Start: CC(C=O)/C=C/B(O)O
- C#CB(O)O.C/C=C\O: activation energy 68.7 ± 0.6 kcal/mol
- CC(/C=C/B(O)O)=C\O: activation energy 69.6 ± 0.6 kcal/mol  ([1,3] hydrogen shift)
- C[C@@H](C=O)C[C@@H]1OB1O: activation energy 77.6 ± 0.7 kcal/mol


Start: CC1=CCSC(F)(S)O1
- C=CC(C)=O.FC(=S)S: activation energy 36.0 ± 0.7 kcal/mol  (retro-[4+2] cycloaddition)
- CC1=CCSC(=S)O1.F: activation energy 37.1 ± 0.6 kcal/mol  (loss of hydrogen fluoride)
- C/C(O)=C/CSC(F)=S: activation energy 43.4 ± 0.6 kcal/mol
- C/C(F)=C/CSC(=O)S: activation energy 61.4 ± 0.7 kcal/mol
- C/C(S)=C/CSC(=O)F: activation energy 69.0 ± 0.6 kcal/mol